Loss of ethane: 12 computed examples (gas phase, no zero-point energy; products apart; closed-shell steps only)

(reaction energy, barrier; kcal/mol)
CCC(C)(C)/C(P)=C(/C)[SiH3] | CC.CC(=[SiH2])C(P)=C(C)C | 32.3 ± 0.7 | 77.4 ± 2.1
CC[SiH](N)NN=C1C=C1 | CC.N/[SiH]=N\N=C1C=C1 | 45.0 ± 0.7 | 80.1 ± 0.6
C[BH-]1C(CN)C(C)[O+]1C | CC.C[C@H]1OB[C@@H]1CN | -16.0 ± 0.6 | 89.4 ± 0.7
CC[C@H](P)[C@H]1CS[Si@@H](O)C1 | CC.O[Si@H]1C[C@@H](C=P)CS1 | 21.0 ± 0.7 | 89.7 ± 0.7
CCC(O)(F)SC | CC.CSC(=O)F | 2.4 ± 0.5 | 86.8 ± 0.5
CCC(C)(C)C(C)Br | CC.CC(C)=C(C)Br | 21.0 ± 0.6 | 115.2 ± 0.6
CCOCC(C)NC | C/[NH+]=C(/C)C[O-].CC | 48.7 ± 0.6 | 86.5 ± 0.6
CCC(N)(N)CCCl | CC.N=C(N)CCCl | 8.4 ± 0.6 | 90.2 ± 0.6
CCC(C)/C=C(\C)CCN | C=C(/C=C/C)CCN.CC | 20.8 ± 0.7 | 76.1 ± 2.1
CCC/N=C(\O)S | C=NC(=O)S.CC | 12.8 ± 0.5 | 57.2 ± 0.5
CC[C@](C)(N)S[C@@H](C)P | CC.CC(=N)SC(C)P | 11.9 ± 0.6 | 100.0 ± 0.6
CCC/N=C(\N)N(C)S | C=NC(=N)N(C)S.CC | 26.8 ± 0.6 | 69.4 ± 0.6